Computed reactions, easiest found (electronic energies, gas phase; products apart; machine-learned potential, ±2 kJ/mol)

product, reaction energy, barrier (kJ/mol)

Start: CC(C)OC(=O)/C=N\S
CC(C)OC1(O)C=NS1	115	186

* * *

Start: NCCC(=S)CCl
C=C(S)CCl.C=N	107	144
NCC/C(S)=C\Cl	10	237  ([1,3] hydrogen shift)
NC/C=C(/S)CCl	16	253  ([1,3] hydrogen shift)
ClCC1CCNS1	-22	278

* * *

Start: NC(N)=C1C=C(O)CNC1
[NH-]/C([NH3+])=C1/C=C(O)CNC1	177	225  ([1,3] hydrogen shift)
[NH-]/C([NH3+])=C1\C=C(O)CNC1	180	234  ([1,3] hydrogen shift)
N=C(N)C1=CC(O)CNC1	-23	280  ([1,5] hydrogen shift)
NC(N)C12C=C(O)CN1C2	79	377

* * *

Start: NC1(SS)CC1=O
C=C([O-])C(=[NH2+])SS	-27	48  (ring opening)
C=C(N)SS.[C-]#[O+]	-85	125  (retro-[2+1] cycloaddition)
C=C(N)C(=O)SS	-138	158